Computed reactions and their energies (gas phase, no zero-point energy; reactants and products apart; ±0.8 kcal/mol)

reactant: CC(=O)OCSC(=O)CC#N
product: C=O.CC(=O)OC(=S)CC#N
reaction energy: 33.6 kcal/mol

reactant: CC(=O)OCSC(=O)CC#N
product: CC(=O)OCS/C(O)=C/C#N
reaction energy: 7.5 kcal/mol

reactant: CC(=O)OCSC(=O)CC#N
product: C=C=O.N#CCC(=O)SCO
reaction energy: 36.2 kcal/mol

reactant: CC(=O)OCSC(=O)CC#N
product: C=C(O)OCSC(=O)CC#N
reaction energy: 26.9 kcal/mol

reactant: CC(=O)OCSC(=O)CC#N
product: CC(=O)OCSC(=O)C=C=N
reaction energy: 18.8 kcal/mol

reactant: CC(=O)OCSC(=O)CC#N
product: C[C]O.N#CCC(=O)SC=O
reaction energy: 78.6 kcal/mol

---

reactant: NC1=NC2=CC2O1
product: NC(=O)N=C1C=C1
reaction energy: -32.0 kcal/mol

reactant: NC1=NC2=CC2O1
product: N=C1NC2=CC2O1
reaction energy: 5.3 kcal/mol

---

reactant: C=CC=C.OCc1ccc[nH]1
product: C=C[C@@H](C)[C@H]1C=CN/C1=C\O
reaction energy: -0.9 kcal/mol

reactant: C=CC=C.OCc1ccc[nH]1
product: C/C=C\Cc1cc[nH]c1CO
reaction energy: -22.1 kcal/mol

reactant: C=CC=C.OCc1ccc[nH]1
product: C=C[C@@H](C)[C@H]1C=NC(CO)=C1
reaction energy: -5.3 kcal/mol

reactant: C=CC=C.OCc1ccc[nH]1
product: C=CC(C)OCc1ccc[nH]1
reaction energy: -14.0 kcal/mol

reactant: C=CC=C.OCc1ccc[nH]1
product: C=CCCC1C=NC(CO)=C1
reaction energy: -4.3 kcal/mol

---

reactant: CCc1ccc[nH]1.c1ccoc1
product: CC[C@@]12C=C[C@@H](N1)[C@H]1C=CO[C@H]12
reaction energy: 7.9 kcal/mol

reactant: CCc1ccc[nH]1.c1ccoc1
product: CCC1=NC=C[C@@H]1[C@H]1C=COC1
reaction energy: 8.9 kcal/mol

reactant: CCc1ccc[nH]1.c1ccoc1
product: CCC1=C[C@@H]([C@@H]2C=COC2)C=N1
reaction energy: 8.8 kcal/mol

reactant: CCc1ccc[nH]1.c1ccoc1
product: CCC1=C[C@@H]([C@H]2C=COC2)C=N1
reaction energy: 8.7 kcal/mol

reactant: CCc1ccc[nH]1.c1ccoc1
product: CCc1cccn1C1C=CCO1
reaction energy: -2.8 kcal/mol

reactant: CCc1ccc[nH]1.c1ccoc1
product: CCc1cc(C2C=CCO2)c[nH]1
reaction energy: -3.8 kcal/mol

reactant: CCc1ccc[nH]1.c1ccoc1
product: CCC1(c2ccoc2)C=CCN1
reaction energy: 3.8 kcal/mol

---

reactant: O=C(CCO)SCCCl
product: C=C(O)SCCCl.C=O
reaction energy: 41.1 kcal/mol

reactant: O=C(CCO)SCCCl
product: C=CCl.OCCC(O)=S
reaction energy: 31.2 kcal/mol

reactant: O=C(CCO)SCCCl
product: O=C1CCO1.SCCCl
reaction energy: 21.1 kcal/mol

reactant: O=C(CCO)SCCCl
product: C=CC(=O)SCCCl.O
reaction energy: 15.3 kcal/mol

reactant: O=C(CCO)SCCCl
product: C=CSC(=O)CCO.Cl
reaction energy: 19.6 kcal/mol

reactant: O=C(CCO)SCCCl
product: OCCC(=S)OCCCl
reaction energy: 15.9 kcal/mol

reactant: O=C(CCO)SCCCl
product: OC/C=C(\O)SCCCl
reaction energy: 18.7 kcal/mol

reactant: O=C(CCO)SCCCl
product: C=O.CC(=O)SCCCl
reaction energy: 19.9 kcal/mol

reactant: O=C(CCO)SCCCl
product: O=CCCO.S=CCCl
reaction energy: 37.8 kcal/mol

---

reactant: CN/C(C=N)=C(\C)[SiH2]Cl
product: C[N-]/C(C=[NH2+])=C(\C)[SiH2]Cl
reaction energy: 30.9 kcal/mol

reactant: CN/C(C=N)=C(\C)[SiH2]Cl
product: C/N=C1\[C@@H](N)[C@]1(C)[SiH2]Cl
reaction energy: 24.1 kcal/mol

reactant: CN/C(C=N)=C(\C)[SiH2]Cl
product: CNC1=C(C)[SiH](Cl)NC1
reaction energy: -35.5 kcal/mol

reactant: CN/C(C=N)=C(\C)[SiH2]Cl
product: C=C([SiH2]Cl)/C(=C\N)NC
reaction energy: 5.6 kcal/mol